Easiest reactions found, calculated (gas phase, electronic energies; relative to separate molecules)

reaction, barrier, reaction energy (eV)
C=CC(=C)C.FC(F)(F)CBr>>C/C=C(/C)CC(Br)C(F)(F)F  2.23 ± 0.03  -0.99 ± 0.03
C=CC(=C)C.FC(F)(F)CBr>>C=CC(C)(C)C(Br)C(F)(F)F  2.46 ± 0.09  -0.75 ± 0.03
C=CC(=C)C.FC(F)(F)CBr>>C=C(C)CCC(Br)C(F)(F)F  3.48 ± 0.04  -0.96 ± 0.03
C=CC(=C)C.FC(F)(F)CBr>>C=C(C)[C@H](C)[C@H](Br)C(F)(F)F  3.54 ± 0.04  -0.88 ± 0.03
C=CC(=C)C.FC(F)(F)CBr>>C=CC(C)(F)CC(F)(F)CBr  4.24 ± 0.03  -0.57 ± 0.03